Lowest calculated barriers found (gas phase, electronic energies; products apart)

Start: C#C[C@@H](C)C[C@](C)(P)S
  C#CC(C)CC1(C)[PH3]S1   barrier 39 ± 1 kcal/mol, ΔE = +27 ± 1 kcal/mol
  C=C1S[C@@](C)(P)C[C@@H]1C   barrier 57 ± 1 kcal/mol, ΔE = -38 ± 1 kcal/mol
  C#CC(C)CC(C)=P.S   barrier 58 ± 1 kcal/mol, ΔE = +15 ± 1 kcal/mol
  C#CC(C)CC(=C)P.S   barrier 67 ± 2 kcal/mol, ΔE = +18 ± 1 kcal/mol
Start: CCC(=S)/C(C)=N\O
  CCC([S-])C(C)=[N+]=O   barrier 51 ± 2 kcal/mol, ΔE = +40 ± 2 kcal/mol
  C/C=C(S)\C(C)=N/O   barrier 59 ± 1 kcal/mol, ΔE = +1 ± 1 kcal/mol
  C=C(NO)C(=S)CC   barrier 69 ± 1 kcal/mol, ΔE = +10 ± 1 kcal/mol
  CC.Cc1[c-][s+]on1   barrier 76 ± 1 kcal/mol, ΔE = +36 ± 1 kcal/mol
Start: CC#CCCC(=N)O
  CC#CCCC(N)=O   barrier 34 ± 1 kcal/mol, ΔE = -11 ± 1 kcal/mol
  C=C=C(C)NC(=C)O   barrier 50 ± 1 kcal/mol, ΔE = +18 ± 1 kcal/mol
  CC#CCCC#N.O   barrier 66 ± 1 kcal/mol, ΔE = +9 ± 1 kcal/mol
  CC#CC/C=C(/N)O   barrier 73 ± 1 kcal/mol, ΔE = +11 ± 1 kcal/mol
Start: C/C=C(\O)C([SiH3])C[SiH3]
  CC([SiH3])/C(O)=C\C[SiH3]   barrier 48 ± 1 kcal/mol, ΔE = -1 ± 1 kcal/mol
  CCC(=[OH+])C([SiH3])C[SiH2-]   barrier 55 ± 2 kcal/mol, ΔE = +54 ± 2 kcal/mol
  C[C@@H]1[SiH2]C[C@@H]([SiH3])[C@H]1O   barrier 60 ± 1 kcal/mol, ΔE = -17 ± 1 kcal/mol
  CCC(=O)C([SiH3])C[SiH3]   barrier 61 ± 1 kcal/mol, ΔE = -13 ± 1 kcal/mol
  CC=C=C([SiH3])C[SiH3].O   barrier 75 ± 1 kcal/mol, ΔE = +23 ± 1 kcal/mol
  C=C/C(O)=C\C[SiH3].[SiH4]   barrier 76 ± 1 kcal/mol, ΔE = +28 ± 1 kcal/mol
  CC=C=O.[SiH3]CC[SiH3]   barrier 87 ± 1 kcal/mol, ΔE = +18 ± 1 kcal/mol